Calculated reactions, lowest barriers found (gas phase, no zero-point energy; relative to separate molecules; products apart, ions in contact; closed-shell steps only)

From OC1OC=C1Br.[NH2+]=C([BH2-]Br)CS

| product | barrier (kJ/mol) | reaction energy (kJ/mol) | kind |
|---|---|---|---|
| [NH2+]=C([BH2-]Br)CS[C@]1(Br)CO[C@H]1O | 209 ± 9 | -114 ± 4 | addition |


From CCCC(CC)(CC)CF

| product | barrier (kJ/mol) | reaction energy (kJ/mol) | kind |
|---|---|---|---|
| C/C=C(/CC)CF.CCC | 499 ± 3 | 92 ± 3 |  |


From C=N/C(C)=C(\Cl)C(C)=N

| product | barrier (kJ/mol) | reaction energy (kJ/mol) | kind |
|---|---|---|---|
| C=NC(=C)/C(Cl)=C(/C)N | 119 ± 3 | -2 ± 3 | [1,5] hydrogen shift |
| C.C=NC(=C)C(Cl)=C=N | 369 ± 3 | 136 ± 3 | loss of methane |
| C.C=N/C(C)=C(\Cl)C#N | 422 ± 3 | 22 ± 3 | loss of methane |


From CSC#C[C@H]1P[C@H]1N

| product | barrier (kJ/mol) | reaction energy (kJ/mol) | kind |
|---|---|---|---|
| CSC=C=CPC=N | 148 ± 2 | -10 ± 2 |  |
| CSC#CC(P)C=N | 182 ± 2 | -2 ± 2 |  |
| CSC#C/C(P)=C\N | 189 ± 2 | -42 ± 2 |  |
| CSC#CC(=P)CN | 225 ± 2 | -9 ± 2 |  |


From O=C=NC1(Cl)CC1

| product | barrier (kJ/mol) | reaction energy (kJ/mol) | kind |
|---|---|---|---|
| O=C(Cl)N=C1CC1 | 201 ± 2 | 78 ± 2 | [1,3] shift of a group |
| O=C1CCC(Cl)=N1 | 230 ± 2 | -86 ± 2 | [1,3] shift of a group |
| C=C(CCl)N=C=O | 232 ± 9 | -50 ± 2 |  |
| C=C/C(Cl)=N\C=O | 271 ± 9 | 18 ± 2 |  |
| C=C(Cl)COC#N | 304 ± 2 | 77 ± 2 |  |
| ClC1=CC1.N#CO | 332 ± 2 | 283 ± 2 |  |


From C[SH+]C(C)(C)CO

| product | barrier (kJ/mol) | reaction energy (kJ/mol) | kind |
|---|---|---|---|
| CO.C[S+]=C(C)C | 252 ± 2 | 42 ± 2 | loss of methanol |


From C=NC(S)C(N)(O)O

| product | barrier (kJ/mol) | reaction energy (kJ/mol) | kind |
|---|---|---|---|
| C=NC(S)C(=O)O.N | 156 ± 2 | 15 ± 2 | loss of ammonia |
| C=NC(S)C(N)=O.O | 165 ± 2 | -9 ± 2 | loss of water |
| N[C@]1(O)OCN[C@H]1S | 174 ± 2 | -26 ± 2 |  |
| C=NC(S)C(=N)O.O | 204 ± 2 | 48 ± 2 | loss of water |


From C=C(/N=N\C)O/C=C/C

| product | barrier (kJ/mol) | reaction energy (kJ/mol) | kind |
|---|---|---|---|
| C=N/N=C(\C)O/C=C/C | 141 ± 3 | -108 ± 3 | [1,5] hydrogen shift |
| C=C=NN(C)C(C)C=O | 194 ± 3 | -39 ± 3 | [3,3] sigmatropic shift |
| C=N/N=C(/C)O/C=C/C | 210 ± 3 | -87 ± 3 | [1,5] hydrogen shift |
| C=CO/C=C/C.[CH2-][N+]#N | 220 ± 3 | 40 ± 3 |  |
| C#C/N=N\C.CCC=O | 257 ± 3 | 105 ± 3 |  |


From OC1=NCCOC1(O)F

| product | barrier (kJ/mol) | reaction energy (kJ/mol) | kind |
|---|---|---|---|
| F.O=C1OCCN=C1O | 149 ± 3 | 15 ± 3 | loss of hydrogen fluoride |
| O=C1NCCOC1(O)F | 162 ± 3 | -50 ± 3 | [1,3] hydrogen shift |
| O=C(F)/C(O)=N\CCO | 194 ± 3 | 31 ± 3 |  |
| O.[C-]#[N+]CCOC(=O)F | 275 ± 3 | 89 ± 3 | loss of water |
| O[C@]12NCCO[C@@]1(F)O2 | 288 ± 3 | 100 ± 3 |  |
| C=C/N=C(/O)C(O)(O)F | 325 ± 3 | 43 ± 3 |  |
| O.OC1=C(F)OCC=N1 | 332 ± 3 | 171 ± 3 | loss of water |
| O=C(F)OCC/N=C/O | 357 ± 3 | -15 ± 3 |  |


From CC1=C(O)CC=CC1

| product | barrier (kJ/mol) | reaction energy (kJ/mol) | kind |
|---|---|---|---|
| CC1CC=CCC1=O | 272 ± 1 | -34 ± 1 | [1,3] hydrogen shift |
| CC1=CC[C@H]2C[C@@]12O | 281 ± 1 | 63 ± 1 |  |
| C[C@]12C[C@H]1CCC2=O | 351 ± 2 | -8 ± 1 |  |
| C/C=C\CC(C)=C=O | 388 ± 1 | 80 ± 1 |  |


From NC1(N)CCCNC1

| product | barrier (kJ/mol) | reaction energy (kJ/mol) | kind |
|---|---|---|---|
| N.N=C1CCCNC1 | 253 ± 2 | 60 ± 2 | loss of ammonia |
| NC1(N)C[CH-]C[NH2+]C1 | 312 ± 2 | 280 ± 2 | hydrogen shift |
| [CH2-][NH2+]CCCC(=N)N | 319 ± 2 | 268 ± 2 |  |
| NC1([NH3+])[CH-]CCNC1 | 353 ± 2 | 346 ± 2 | [1,3] hydrogen shift |
| CCCNCC(=N)N | 374 ± 2 | 21 ± 2 |  |


From C=C(F)C(=O)S.COC(=S)CBr

| product | barrier (kJ/mol) | reaction energy (kJ/mol) | kind |
|---|---|---|---|
| C=C(F)C(=S)OC(S)(CBr)OC | 73 ± 4 | 25 ± 4 | addition |
| COC1(CBr)OC(S)=C(F)CS1 | 98 ± 4 | -8 ± 4 | [4+2] cycloaddition |
| CO/C(=C\Br)SC(C)(F)C(=O)S | 125 ± 4 | -27 ± 4 | addition |
| C=C(F)C(=O)SC(S)(CBr)OC | 146 ± 4 | -17 ± 4 | addition |
| COC1(CBr)CC(F)=C(S)OS1 | 149 ± 4 | 40 ± 4 | [4+2] cycloaddition |
| C=C(F)C(O)(S)S/C(=C\Br)OC | 157 ± 4 | 63 ± 4 | addition |
| CO/C(=C/Br)SCC(F)C(=O)S | 167 ± 4 | -21 ± 4 | addition |
| COC(=S)C(Br)C/C(F)=C(\O)S | 216 ± 4 | -28 ± 4 | addition |